Calculated relative energies of isomers, kcal/mol (gas phase, electronic energies; best shapes found; ±1 kcal/mol)

CC(=O)NC(F)COc1ccccc1 < C/C(O)=N\C(F)COc1ccccc1 < CC(=O)N1[C@H](F)CO[C@@]12C=CC=CC2
0.0, 13.3, 22.6